Isomers, calculated energies in kJ/mol (electronic energies, gas phase; best shapes found; ±4 kJ/mol)

| isomer | energy |
|---|---|
| C#CCCC(=O)Cc1cccs1 | 0 |
| C#CC/C=C(\O)Cc1cccs1 | 42 |
| O/C(=C\C1C=C1)Cc1cccs1 | 126 |